Easiest reactions found, calculated (gas phase, no zero-point energy; products apart)

reaction, barrier, reaction energy (kcal/mol)
C=C=C(O)C(C)=C=N>>C=C1C(=N)C(C)=C1O  20.7 ± 0.6  -23.3 ± 0.6
C=C=C(O)C(C)=C=N>>C=C1N[C]C(C)=C1O  30.1 ± 0.6  -9.7 ± 0.6
C=C=C(O)C(C)=C=N>>CC1=C(O)C1(C)C#N  36.6 ± 0.6  -10.2 ± 0.6
C=C=C(O)C(C)=C=N>>C#C/C(O)=C(/C)C=N  40.8 ± 0.6  -11.2 ± 0.6
C=C=C(O)C(C)=C=N>>C=C=C(O)C1(C)C=N1  62.6 ± 0.6  17.2 ± 0.6
CN(N)C(O)(O)N=O>>C=NN.ON=C(O)O  30.1 ± 0.7  -5.5 ± 0.6
CN(N)C(O)(O)N=O>>CN(N)C(=O)O.N=O  36.7 ± 2.1  -2.8 ± 0.6
CN(N)C(O)(O)N=O>>CN(N)C(=O)N=O.O  41.9 ± 0.6  3.2 ± 2.1
C=C/C(C#CC)=N\N(C)F>>C=C/C(C#CC)=N\N=C.F  21.5 ± 0.7  -32.3 ± 0.7
C=C/C(C#CC)=N\N(C)F>>C=C=C(C#CC)/N=N/C.F  29.4 ± 0.7  -10.7 ± 0.7
C=C/C(C#CC)=N\N(C)F>>C=C=C1/C(=N/N(C)F)C1C  61.3 ± 0.7  27.2 ± 0.7
O=C(F)C1(CO)CC1=O>>C=C(CO)C(=O)F.[C-]#[O+]  16.2 ± 0.7  -20.0 ± 0.6
O=C(F)C1(CO)CC1=O>>O=C=C(CO)CC(=O)F  22.6 ± 0.6  -17.7 ± 0.6
O=C(F)C1(CO)CC1=O>>O=C=C/C(CO)=C(\O)F  28.5 ± 0.6  2.1 ± 0.6
O=C(F)C1(CO)CC1=O>>CC1(C(=O)F)COC1=O  58.6 ± 0.6  -33.9 ± 0.6
C#CN(CC)OC(=S)OC>>CCN=C=CSC(=O)OC  15.6 ± 0.7  -67.4 ± 0.7
C#CN(CC)OC(=S)OC>>CCN=C=COC.O=C=S  31.5 ± 2.1  -53.4 ± 0.7
C#CN(CC)OC(=S)OC>>C=C.C=C=NOC(=S)OC  47.0 ± 0.7  9.1 ± 0.7
CC(C)(CBr)SN>>CC(C)(Br)CSN  40.1 ± 0.5  0.3 ± 0.5
CC(C)(CBr)SN>>CC(C)=CBr.[NH3+][S-]  49.0 ± 0.5  41.9 ± 0.5
CC(C)(CBr)SN>>CCC(C)(Br)SN  58.4 ± 0.5  0.8 ± 0.5
CC(C)(CBr)SN>>CC1(C)C[NH+]([H-]Br)S1  63.0 ± 0.5  17.0 ± 0.5
COC1(C=S)NCO1>>C=N.COC(=O)C=S  41.5 ± 0.6  -5.0 ± 0.6
COC1(C=S)NCO1>>C=O.S/C=C1/NCO1  42.2 ± 0.6  20.9 ± 0.6
COC1(C=S)NCO1>>C=O.COC(=N)C=S  42.6 ± 2.1  1.4 ± 0.6
[BH3-]O/C(CC1CO1)=[S+]\C>>[BH3-]OC(/C=C\CO)=[S+]\C  52.0 ± 0.6  -9.4 ± 0.6
[BH3-]O/C(CC1CO1)=[S+]\C>>BOC1(SC)CCCO1  53.1 ± 0.7  -53.3 ± 0.6
[BH3-]O/C(CC1CO1)=[S+]\C>>[BH3-]OC(/C=C/CO)=[S+]\C  53.9 ± 0.6  -10.6 ± 0.6
[BH3-]O/C(CC1CO1)=[S+]\C>>[BH3-]O/C(CC(C)=O)=[S+]\C  60.0 ± 2.1  -28.8 ± 0.6